Hydrogen shift, calculated barrier and reaction energy (gas phase, electronic energies; closed-shell steps only; from a machine-learned potential)

(barrier, reaction energy; kcal/mol)
C[C@@H]1CN[C@H](CN)NC1=O>>C[C@@H]1C[NH2+][C@H](CN)N=C1[O-]  59.3 ± 0.7  +34.6 ± 0.7
COC1(C)OCCC1=S>>COC1(C)[OH+]CC=C1[S-]  69.7 ± 0.6  +49.5 ± 0.6
Nc1ccc(-c2ccon2)cc1>>N=C1C=CC(c2ccon2)=CC1  80.5 ± 0.8  +27.3 ± 0.8
C=CC1=C(C)CC(O)O1>>C=C[C-]1[OH+]C(O)C=C1C  82.0 ± 0.4  +66.6 ± 0.4
CCC1=COCC1>>CCC1=C[OH+]C[CH-]1  83.2 ± 0.3  +75.0 ± 0.3
O=C1CON=C1F>>[O-]c1co[nH+]c1F  96.8 ± 0.6  +29.6 ± 0.5